Loss of hydrogen cyanide, calculated reaction energy (gas phase, no zero-point energy; products apart; closed-shell steps only; machine-learned potential, ±2 kJ/mol)

reaction energy in kJ/mol
C=NC(O)C(=C)N | C#N.C/C(N)=C\O | +33
C=NC(O)/C=C(\F)COC | C#N.COCC(F)/C=C\O | +5
CC/C(F)=C(/C)C=N | C#N.C/C=C(\F)CC | +53
C/C=C(/F)OC#N | C#N.C=CC(=O)F | -79
C/C=C/CCC=N | C#N.C/C=C/CC | +36
C=CC(N=C)OC=O | C#N.C/C=C/OC=O | +6
C=CC(N=C)OC=O | C#N.C/C=C\OC=O | +4
C=C=C(CN)OC=N | C#N.C=CC(=O)CN | -79
C=NNCN1CC1C | C#N.CC1CN1CN | -55
C=NN(CO)C(C)(C)C | C#N.CC(C)(C)NCO | -53